Lowest calculated barriers found (gas phase, electronic energies; reactants and products apart; from a machine-learned potential)

# CC=C=C(F)S.O=C(O)CBr

| product | barrier (kcal/mol) | reaction energy (kcal/mol) | kind |
|---|---|---|---|
| CC#CC(F)(S)C(O)(O)CBr | 40.5 ± 0.8 | -6.6 ± 0.8 | addition |

# C/N=C1\CCC(CS)O1

| product | barrier (kcal/mol) | reaction energy (kcal/mol) | kind |
|---|---|---|---|
| CN[C@]12CC[C@H](CS1)O2 | 32.9 ± 0.6 | -3.2 ± 0.7 |  |
| C/N=C1\CCC(O)CS1 | 58.6 ± 0.6 | +1.8 ± 0.6 |  |
| CNC(=O)CC/C=C\S | 61.4 ± 0.6 | -6.3 ± 0.6 |  |
| C=C1CC/C(=N\C)O1.S | 79.6 ± 2.1 | +19.1 ± 0.6 | loss of hydrogen sulfide |

# C1=CO[C@H]2COCC[C@@H]2C=1

| product | barrier (kcal/mol) | reaction energy (kcal/mol) | kind |
|---|---|---|---|
| C#C/C=C/CCOCC=O | 35.9 ± 0.4 | -1.4 ± 0.4 |  |
| C#CCC1CCOCC1=O | 49.9 ± 0.4 | -24.8 ± 0.4 |  |

# CC(=S)[C@H]1OC[C@H]1C

| product | barrier (kcal/mol) | reaction energy (kcal/mol) | kind |
|---|---|---|---|
| C=CCO/C=C(/C)S | 40.1 ± 0.6 | +3.5 ± 0.6 |  |
| C/C=C\C(C)=S.C=O | 65.3 ± 0.6 | +11.4 ± 0.6 | retro-[2+2] cycloaddition |
| C=CC.CC(=S)C=O | 65.5 ± 0.6 | +6.3 ± 0.6 | retro-[2+2] cycloaddition |

# O=C1[C@H]2C[C@@]12Cl

| product | barrier (kcal/mol) | reaction energy (kcal/mol) | kind |
|---|---|---|---|
| C=C(Cl)C=C=O | 41.5 ± 0.4 | -28.1 ± 0.4 |  |
| O=C(Cl)C1=CC1 | 44.1 ± 0.5 | -1.9 ± 0.4 |  |
| C=CC(Cl)=C=O | 47.1 ± 0.4 | -20.5 ± 0.4 |  |
| OC1=C2CC12Cl | 83.1 ± 0.4 | +30.5 ± 0.5 | [1,3] hydrogen shift |

# C#CCC1C=C1.CN=C(C)C

| product | barrier (kcal/mol) | reaction energy (kcal/mol) | kind |
|---|---|---|---|
| C#CC[C@H]1C[C@@H]1C(C)(C)N=C | 20.4 ± 0.8 | -48.3 ± 0.8 | addition |
| C=NC(C)(C)/C=C/CC1C=C1 | 35.0 ± 0.8 | -31.4 ± 0.8 | addition |
| C=NC(C)(C)C(=C)CC1C=C1 | 35.6 ± 0.8 | -30.5 ± 0.8 | addition |